Isomers by computed energy, eV (electronic energies, gas phase; best shapes found; ±0.03 eV)

| isomer | energy |
|---|---|
| C/C=C(Br)/C(C)=N/N | 0.00 |
| C=C/C(Br)=C(/C)NN | 0.54 |
| CC1=C(Br)C(C)N1N | 0.82 |

| isomer | energy |
|---|---|
| C[C@]1(O)C[C@H](N)C(=O)S1 | 0.00 |
| CC(=O)CC(N)C(=O)S | 0.32 |
| CC(=O)SC(=O)C(C)N | 0.36 |
| CC(=O)CC(N)C(O)=S | 0.39 |
| C=C(O)CC(N)C(=O)S | 0.81 |
| C[C@]1(O)C[C@@H]2N[C@]2(O)S1 | 1.57 |
| CC(O)(S)CC(N)=C=O | 1.59 |
| C[C@@](O)(S)C[C@@H]1NC1=O | 1.81 |

| isomer | energy |
|---|---|
| Cc1n[nH]cc1O | 0.00 |
| CC1=N[C@H]2N[C@@]12O | 2.36 |
| CC(=C=O)N1CN1 | 2.61 |
| CC1=C(O)C2NN12 | 3.20 |

| isomer | energy |
|---|---|
| CC1=C[C@H](N)N(C)[C@@H]1C | 0.00 |
| CNC(C)/C(C)=C\C=N | 0.62 |
| C=C/C(C)=C\C(N)NC | 0.72 |
| CC#CC(N)N(C)CC | 1.57 |

| isomer | energy |
|---|---|
| C/C=C\[CH+]c1ccc(C(F)(F)F)cc1 | 0.00 |
| FC(F)(F)c1ccc([CH+]C2CC2)cc1 | 0.37 |
| C=CC[CH+]c1ccc(C(F)(F)F)cc1 | 0.66 |

| isomer | energy |
|---|---|
| CC[C@@H](Br)CC(=S)[C@H](C)N | 0.00 |
| C[C@H](N)C(=S)[C@@H](C)[C@H](C)Br | 0.00 |
| C[C@H]1[C@@H](Br)C[C@@]1(S)[C@H](C)N | 0.22 |